Computed reactions, easiest found (gas phase, no zero-point energy; reactants and products apart; machine-learned potential)

C=C(O)OC(=O)C(C)(C)O

| product | barrier (kJ/mol) | reaction energy (kJ/mol) | kind |
|---|---|---|---|
| C=C=O.CC(C)(O)C(=O)O | 72 ± 2 | 25 ± 2 | loss of ketene |
| CC(=O)O.CC(C)=O.[C-]#[O+] | 193 ± 2 | -26 ± 2 |  |

C=C1C[N+]23C(Br)=C2[C-]13

| product | barrier (kJ/mol) | reaction energy (kJ/mol) | kind |
|---|---|---|---|
| C=C1C#CC(Br)=NC1 | 6 ± 2 | -339 ± 2 |  |
| C=C1CN=C1C#CBr | 46 ± 2 | -367 ± 2 |  |

CCC(C)(CC)SC=N

| product | barrier (kJ/mol) | reaction energy (kJ/mol) | kind |
|---|---|---|---|
| C=C(CC)CC.NC=S | 183 ± 3 | 50 ± 3 |  |
| CCC(C)(CC)NC=S | 241 ± 3 | -38 ± 3 | [1,3] shift of a group |

CNN=C=C1CCC1=O

| product | barrier (kJ/mol) | reaction energy (kJ/mol) | kind |
|---|---|---|---|
| C=N.N#CC1CCC1=O | 133 ± 3 | -92 ± 3 |  |
| CNN=C=CCC=C=O | 324 ± 3 | 26 ± 3 |  |

CC(O)(S)Cl.C[C@H]1S[C@@H]1CBr

| product | barrier (kJ/mol) | reaction energy (kJ/mol) | kind |
|---|---|---|---|
| CC(=O)S.C[C@H]1S[C@@H]1CBr.Cl | 83 ± 3 | 0 ± 3 | loss of hydrogen chloride |

CCC#CO[SiH3]

| product | barrier (kJ/mol) | reaction energy (kJ/mol) | kind |
|---|---|---|---|
| CCC([SiH3])=C=O | 147 ± 2 | -60 ± 2 | [1,3] shift of a group |
| CC/C=[C-]/[O+]=[SiH2] | 211 ± 2 | 162 ± 9 | [1,4] hydrogen shift |
| C/C=C\[C]O[SiH3] | 336 ± 2 | 87 ± 2 | [1,2] hydrogen shift |